Computed reactant, transition state and product (gas phase, electronic energies; ±0.6 kcal/mol)

CS[C@H](C)[C@](C)(O)P → CSC(C)C(C)=P.O (loss of water)

21
reactant, positions in Å
C 2.716 0.111 -1.294
S 1.515 0.970 -0.261
C 0.126 -0.196 -0.432
C -0.588 -0.010 -1.763
C -0.814 -0.089 0.780
C -0.093 -0.436 2.079
O -1.821 -1.069 0.525
P -1.516 1.649 0.945
H 2.936 -0.875 -0.890
H 3.624 0.710 -1.283
H 2.368 0.024 -2.321
H 0.554 -1.202 -0.385
H -1.406 -0.719 -1.862
H -0.980 1.003 -1.850
H 0.107 -0.164 -2.587
H 0.674 0.293 2.325
H 0.374 -1.415 1.975
H -0.808 -0.482 2.901
H -2.467 -1.013 1.233
H -2.413 1.299 1.984
H -2.499 1.521 -0.059

21
transition state, 51.7 kcal/mol above the reactant
C 2.798 -0.008 -1.147
S 1.598 0.979 -0.233
C 0.133 -0.084 -0.478
C -0.511 0.175 -1.831
C -0.782 0.158 0.715
C -0.249 -0.404 2.011
O -2.094 -0.806 0.347
P -1.674 1.778 0.716
H 2.922 -0.991 -0.698
H 3.743 0.528 -1.096
H 2.512 -0.110 -2.192
H 0.489 -1.117 -0.424
H -1.343 -0.505 -2.005
H -0.872 1.201 -1.890
H 0.222 0.029 -2.623
H 0.609 0.188 2.320
H 0.077 -1.439 1.889
H -1.000 -0.344 2.797
H -2.374 -1.223 1.177
H -2.002 1.682 2.093
H -2.612 0.220 0.315

21
product, 5.0 kcal/mol relative to the reactant
C 2.840 0.028 -1.226
S 1.816 1.108 -0.211
C 0.218 0.225 -0.344
C -0.455 0.491 -1.679
C -0.578 0.616 0.880
C -0.161 -0.091 2.137
O -2.246 -1.949 0.085
P -1.810 1.759 0.758
H 2.875 -0.976 -0.808
H 3.843 0.451 -1.218
H 2.484 -0.007 -2.252
H 0.453 -0.839 -0.253
H -1.375 -0.086 -1.760
H -0.683 1.550 -1.795
H 0.202 0.197 -2.497
H 0.915 0.009 2.279
H -0.384 -1.156 2.035
H -0.676 0.295 3.012
H -3.071 -2.429 0.164
H -2.155 1.756 2.134
H -2.461 -1.043 0.321

Bond lengths, start to saddle to product (Å; atoms in order): C5–O7 1.43, 1.67, 3.16; P8–H21 1.41, 1.86, 2.91; O7–H21 2.74, 1.15, 0.96